Calculated relative energies of isomers, kcal/mol (gas phase, no zero-point energy; best shapes found; machine-learned potential, ±0.6 kcal/mol)

| isomer | energy |
|---|---|
| C=CC(=C)C[SiH](C)[NH2+][S-] | 0.0 |
| C[SiH2]/C=C1/CCNSC1 | 1.1 |
| C=C/C(=C/[SiH2]C)CSN | 9.4 |
| C=CC1(C[SiH2]C)CSN1 | 21.1 |
| C/C=C(/CSN)C1C[SiH2]1 | 30.8 |

| isomer | energy |
|---|---|
| C=CCC(=C=O)C#N | 0.0 |
| C=CCN=C=C=C=O | 21.1 |
| C=NC1=CCC1=C=O | 32.6 |
| O=C=C1CC2CN=C12 | 61.8 |